Calculated relative energies of isomers, eV (electronic energies, gas phase; best shapes found; from a machine-learned potential, ±0.03 eV)

CC(=O)COCNC(C)=O < CC(=O)NCOCCC=O < COC1COCN1C(C)=O < CC(=O)NCOCC1CO1 < C=C(O)NCOCC1CO1
0.00, 0.21, 0.58, 1.20, 2.41